Calculated relative energies of isomers, kcal/mol (gas phase, no zero-point energy; best shapes found; ±0.8 kcal/mol)

isomer,energy
B[C@H]1C[C@H](O)OC1=O,0.0
BC(C=O)CC(=O)O,0.4
[BH3-]C(C#[O+])CC(=O)O,17.4

---

isomer,energy
C#CCc1cc(S(C)=O)on1,0.0
C#CC1N/C1=C\C(=O)S(C)=O,11.4
C#CCC(=O)C1[N-]O/C1=[S+]/C,51.5
C#CCC1(N=O)C=[C-][S+](C)O1,71.8